Computed activation energies (gas phase, no zero-point energy; closed-shell steps only)

reaction, barrier (kJ/mol)
CCC(C)SN=C=C[SiH3]>>CCC(C)=S.N#CC[SiH3]  123 ± 3
CCC(C)SN=C=C[SiH3]>>C/C=C/C.[SiH3]/C=C/N=S  228 ± 3
CCC(C)SN=C=C[SiH3]>>C/C=C\C.[SiH3]/C=C\N=S  239 ± 3
CCC(C)SN=C=C[SiH3]>>C=CCC.[SiH3]/C=C/N=S  246 ± 3
CCC(C)SN=C=C[SiH3]>>C[C@H]1[C@@H]2[C@H]([SiH3])N2S[C@H]1C  292 ± 3
CCC(C)SN=C=C[SiH3]>>C/C=C/C.[SiH3]C=C=NS  300 ± 3
CCC(C)SN=C=C[SiH3]>>CCCCSN=C=C[SiH3]  378 ± 3
CCC(C)SN=C=C[SiH3]>>CC(C)CSN=C=C[SiH3]  380 ± 3
C[C@H]1N[C@@H]1C(C)(C)C>>CC(=N)CC(C)(C)C  270 ± 9
C[C@H]1N[C@@H]1C(C)(C)C>>CC/N=C/C(C)(C)C  286 ± 2
C[C@H]1N[C@@H]1C(C)(C)C>>C=CC(N)C(C)(C)C  343 ± 9
C[C@H]1N[C@@H]1C(C)(C)C>>CC(C)C.CC1C=N1  432 ± 2
C[C@H]1N[C@@H]1C(C)(C)C>>C.CC(C)(C)C1C=N1  448 ± 2
CC(C)[C@H]1N[C@H]1C#N>>CC(C)C(=N)CC#N  246 ± 9
CC(C)[C@H]1N[C@H]1C#N>>CC(C)=CNC=C=N  254 ± 2
CC(C)[C@H]1N[C@H]1C#N>>CC(C)=CC(N)C#N  307 ± 3